Easiest reactions found, calculated (gas phase, electronic energies; reactants and products apart; machine-learned potential, ±3 kJ/mol)

**O/C=C/c1ccc(C(F)(F)F)cc1.[SiH4]**
* OC/C=C1/C=CC(C(F)(F)F)=CC1[SiH3], ΔE = 14 kJ/mol   activation energy 176 kJ/mol  (addition)

* * *

**O/C=C\OC(F)(F)F.[SiH4]**
* FC(F)(F)O/C=C\O[SiH3].[H][H], ΔE = -52 kJ/mol   activation energy 189 kJ/mol
* OCC([SiH3])OC(F)(F)F, ΔE = -102 kJ/mol   activation energy 249 kJ/mol  (addition)
* C=CO.FC(F)(F)O[SiH3], ΔE = -161 kJ/mol   activation energy 266 kJ/mol
* OC([SiH3])COC(F)(F)F, ΔE = -105 kJ/mol   activation energy 274 kJ/mol  (addition)
* O/C=C(/[SiH3])OC(F)(F)F.[H][H], ΔE = 14 kJ/mol   activation energy 308 kJ/mol